Lowest calculated barriers found (gas phase, no zero-point energy; relative to separate molecules; products apart, ions in contact; closed-shell steps only; ±0.5 kcal/mol)

reaction, barrier, reaction energy (kcal/mol)
CN(C)C.FCF>>C[N+](C)(C)CF.[F-]  66  16
CN(C)C.FCF>>CC(F)F.CNC  97  -10
C=CCCC(=O)OC(C)=O.CCO>>C=CCCC(=O)OCC.CC(=O)O  13  -16
C=CO.OCF>>C=O.CC=O.F  22  2
C=CO.OCF>>OCCOCF  56  -16
C#[N+][O-].CC(=O)OC(=O)CS(C)(=O)=O>>CC(=O)O/C=N\OC(=O)CS(C)(=O)=O  26  -30
C#[N+][O-].CC(=O)OC(=O)CS(C)(=O)=O>>C#N.CC(=O)OOC(=O)CS(C)(=O)=O  72  3
C#[N+][O-].CC(=O)OC(=O)CS(C)(=O)=O>>C#N.CC(=O)OC(=O)CS(=O)(=O)CO  74  -43